Calculated relative energies of isomers, kcal/mol (gas phase, electronic energies; best shapes found; from a machine-learned potential, ±0.8 kcal/mol)

OB(O)[C@@H]1C[C@@H]1c1ccco1  0.0
OB1O[C@]2(CC=CO2)[C@H]2C[C@@H]12  6.0
OB1O[C@H]2C=CO[C@@H]2[C@H]2C[C@@H]12  19.3
C=C=CC(=O)[C@H]1C[C@H]1B(O)O  23.0